Computed reactions, easiest found (gas phase, electronic energies; reactants and products apart; closed-shell steps only)

{
 "reactant": "C=NC(=O)N=O.ClC1N=N1",
 "reactions_kj_mol": [
  {
   "product": "N#N.O=NC(=O)/N=C\\CCl",
   "barrier": 117,
   "reaction_energy": -355,
   "error": 9
  },
  {
   "product": "O=NC(=O)NCN1N=C1Cl",
   "barrier": 173,
   "reaction_energy": -73,
   "error": 9,
   "type": "addition"
  },
  {
   "product": "C=NC(O)(N=O)N1N=C1Cl",
   "barrier": 217,
   "reaction_energy": 6,
   "error": 9,
   "type": "addition"
  },
  {
   "product": "C=NC=O.O=NC1(Cl)N=N1",
   "barrier": 223,
   "reaction_energy": -12,
   "error": 9
  }
 ]
}

* * *

{
 "reactant": "CBC1(CC)CN1",
 "reactions_kj_mol": [
  {
   "product": "CBC1=NC1.CC",
   "barrier": 426,
   "reaction_energy": 129,
   "error": 2,
   "type": "loss of ethane"
  }
 ]
}

* * *

{
 "reactant": "C=C=CC1(S)NS1",
 "reactions_kj_mol": [
  {
   "product": "C=C=C/C(S)=[NH+]\\[S-]",
   "barrier": 97,
   "reaction_energy": -33,
   "error": 2,
   "type": "ring opening"
  },
  {
   "product": "C=C=CC(=S)NS",
   "barrier": 113,
   "reaction_energy": -78,
   "error": 2
  },
  {
   "product": "C=C1C=C(S)NS1",
   "barrier": 122,
   "reaction_energy": -162,
   "error": 2,
   "type": "[1,3] shift of a group"
  },
  {
   "product": "C=C=CC(=S)[NH2+][S-]",
   "barrier": 145,
   "reaction_energy": 28,
   "error": 2
  }
 ]
}

* * *

{
 "reactant": "CSCOC(C)CN",
 "reactions_kj_mol": [
  {
   "product": "C=CCN.CSCO",
   "barrier": 298,
   "reaction_energy": 78,
   "error": 2
  },
  {
   "product": "C=S.COC(C)CN",
   "barrier": 346,
   "reaction_energy": 117,
   "error": 2
  },
  {
   "product": "CCSOC(C)CN",
   "barrier": 397,
   "reaction_energy": 22,
   "error": 2
  },
  {
   "product": "CC(CN)CSCO",
   "barrier": 429,
   "reaction_energy": -32,
   "error": 9
  }
 ]
}